Lowest calculated barriers found (gas phase, no zero-point energy; products apart; machine-learned potential)

CNC1(F)C=C(O)SC1

| product | barrier (kJ/mol) | reaction energy (kJ/mol) | kind |
|---|---|---|---|
| C/N=C1/C=C(O)SC1.F | 125 ± 3 | +27 ± 3 | loss of hydrogen fluoride |
| CNC1=CC(=O)SC1.F | 151 ± 3 | -58 ± 3 | loss of hydrogen fluoride |
| CNC/C(F)=C\C(O)=S | 224 ± 3 | +40 ± 3 |  |
| CNC(F)(C=C=O)CS | 246 ± 3 | +49 ± 3 |  |
| C/N=C(F)/C=C(/O)SC | 265 ± 3 | +43 ± 3 |  |

---

BrP1CN2CC21

| product | barrier (kJ/mol) | reaction energy (kJ/mol) | kind |
|---|---|---|---|
| C=NC/C=P/Br | 79 ± 2 | -45 ± 2 |  |
| C=[N+]1[CH-]P(Br)C1 | 218 ± 2 | +31 ± 2 | ring opening |
| BrCP1C2CN21 | 272 ± 2 | +86 ± 2 |  |
| Br.C1=PC2CN12 | 281 ± 9 | +174 ± 2 | loss of hydrogen bromide |
| BrCC1N2CP12 | 289 ± 9 | +37 ± 2 |  |

---

C=CC(C)/C(OC)=C(/C)S

| product | barrier (kJ/mol) | reaction energy (kJ/mol) | kind |
|---|---|---|---|
| CO[C@]1(C(C)=S)[C@@H](C)[C@H]1C | 107 ± 3 | +9 ± 3 |  |
| COC1=C(C)S[C@H](C)[C@@H]1C | 229 ± 3 | -100 ± 3 |  |
| C=C(S)C1(OC)[C@H](C)[C@H]1C | 258 ± 3 | +17 ± 3 |  |
| C.C=C/C=C(/OC)C(C)=S | 272 ± 3 | +42 ± 3 | loss of methane |

---

C[C@H]1[C@H](S)[C@@]1(CF)[C@@H](F)C=O

| product | barrier (kJ/mol) | reaction energy (kJ/mol) | kind |
|---|---|---|---|
| C[C@@H](C=S)[C@]1(CF)[C@@H](F)[C@H]1O | 219 ± 3 | +61 ± 3 |  |
| CC[C@](C=S)(CF)[C@@H](F)C=O | 255 ± 3 | -18 ± 3 |  |
| C[C@@H](C=S)[C@H](CF)[C@@H](F)C=O | 265 ± 3 | -20 ± 3 |  |
| C[C@H]1[C@H](S)[C@@]1(CF)/C(F)=C\O | 318 ± 3 | +43 ± 3 | [1,3] hydrogen shift |
| C[C@H]1[C@H](S)[C@]1(C=C=O)CF.F | 323 ± 3 | +42 ± 3 | loss of hydrogen fluoride |
| C=O.CC(C=S)/C(=C/F)CF | 336 ± 3 | +102 ± 3 | loss of formaldehyde |
| O[C@H]1C[C@H]2[C@H](S)[C@@]2(CF)[C@H]1F | 338 ± 3 | -37 ± 3 |  |
| CC1=C[C@@]1(CF)[C@@H](F)C=O.S | 354 ± 9 | +174 ± 3 | loss of hydrogen sulfide |

---

CCC(O)=C=C1CS1

| product | barrier (kJ/mol) | reaction energy (kJ/mol) | kind |
|---|---|---|---|
| CCC(=O)C#CCS | 101 ± 2 | -57 ± 2 |  |
| CCC(=O)/C=C1/CS1 | 162 ± 2 | -114 ± 2 | [1,3] hydrogen shift |
| CCC(O)=C=C=CS | 180 ± 3 | +2 ± 2 |  |
| C=[S+][C-]=C=C(O)CC | 183 ± 9 | +149 ± 2 | ring opening |
| CCC(O)=C=CC=S | 221 ± 2 | -37 ± 2 |  |
| CCC(=O)C#CSC | 226 ± 2 | -65 ± 2 |  |

---

CNC1NCCO1

| product | barrier (kJ/mol) | reaction energy (kJ/mol) | kind |
|---|---|---|---|
| C/N=C/NCCO | 154 ± 2 | -10 ± 2 |  |
| CN/C=N/CCO | 187 ± 2 | -6 ± 2 |  |
| CN/C=N\CCO | 197 ± 2 | +5 ± 2 |  |
| C/N=C\NCCO | 219 ± 2 | +32 ± 2 |  |
| C/N=C/OCCN | 237 ± 2 | +12 ± 2 |  |
| CNCCNC=O | 286 ± 2 | -54 ± 2 |  |
| CNC1=NCCO1.[H][H] | 301 ± 2 | +56 ± 2 | loss of hydrogen |
| C/N=C\OCCN | 341 ± 2 | +28 ± 2 |  |